Computed reactions, easiest found (gas phase, electronic energies; reactants and products apart; closed-shell steps only)

C=NSC(=C)CC
* C#N.CCC(C)=S, barrier 148 ± 2 kJ/mol   ΔE -28 ± 2 kJ/mol
* C/C=C1/CCNS1, barrier 282 ± 2 kJ/mol   ΔE -63 ± 2 kJ/mol
* C=C1SNCC1C, barrier 385 ± 2 kJ/mol   ΔE -60 ± 2 kJ/mol


C[C@H]1[C@@H]2[C@@H](S)[C@@H]12
* C[C@@H]1C[C@@H]1C=S, barrier 202 ± 2 kJ/mol   ΔE -104 ± 2 kJ/mol


CCSP(N)O.COC(O)C#N
* CC(C)SP(N)O.N#CC(O)O, barrier 405 ± 9 kJ/mol   ΔE -44 ± 4 kJ/mol


C=CC1CC1=S.NC#CN=C=O
* C=C[C@@H]1C[C@@]12SC(=C=[NH2+])N=C2[O-], barrier 63 ± 4 kJ/mol   ΔE -185 ± 4 kJ/mol
* [NH2+]=C=C1N=C([O-])C[C@@H]1[C@@H]1CC1=S, barrier 69 ± 4 kJ/mol   ΔE -134 ± 4 kJ/mol
* [NH2+]=C=C1C[C@@H]([C@@H]2CC2=S)C([O-])=N1, barrier 81 ± 4 kJ/mol   ΔE -136 ± 4 kJ/mol
* C[C@@H](C(=C=N)N=C=O)[C@H]1CC1=S, barrier 88 ± 4 kJ/mol   ΔE -175 ± 4 kJ/mol
* N=C=C(CCC1CC1=S)N=C=O, barrier 95 ± 4 kJ/mol   ΔE -170 ± 4 kJ/mol


O=C1C=C[C]S1.O=CCP
* O=CCPC(C=O)C=C=S, barrier 151 ± 9 kJ/mol   ΔE -182 ± 9 kJ/mol


C[C@@H](N)C(C)(C)[C@@H](C)O
* C=CC(C)(C)C(C)N.O, barrier 287 ± 3 kJ/mol   ΔE 71 ± 3 kJ/mol
* CC(C)C(C)N.CC=O, barrier 364 ± 3 kJ/mol   ΔE 66 ± 3 kJ/mol
* C[C@H]([C@@H](C)N)C(C)(C)O, barrier 424 ± 3 kJ/mol   ΔE 10 ± 3 kJ/mol
* CC(C)C(C)O.CC=N, barrier 439 ± 3 kJ/mol   ΔE 83 ± 3 kJ/mol
* CC(O)C(C)(C)CCN, barrier 491 ± 3 kJ/mol   ΔE 22 ± 3 kJ/mol